Computed barriers for different R in [R]C(C)CN (loss of hydrogen) (electronic energies, gas phase; products apart; closed-shell steps only; lowest routes found; machine-learned potential, ±0.4 kcal/mol)

R = methoxy: COC(C)CN → COC(C)C=N.[H][H]

| R | barrier (kcal/mol) | reaction energy (kcal/mol) |
|---|---|---|
| fluoro | 108.3 | 32.4 |
| methoxy | 106.8 | 30.8 |
| tert-butyl | 105.1 | 28.4 |
| dihydroxyboryl | 111.6 | 28.9 |
| ethyl | 105.5 | 29.1 |